Calculated barriers (electronic energies, gas phase; closed-shell steps only)

COC([O-])(F)CC(F)(F)F
  CO.[O-]/C(F)=C\C(F)(F)F   barrier 27 ± 1 kcal/mol  (loss of methanol)
  COC(O)(F)[CH-]C(F)(F)F   barrier 46 ± 1 kcal/mol  ([1,3] hydrogen shift)
  CF.O=C([O-])CC(F)(F)F   barrier 59 ± 1 kcal/mol  (loss of fluoromethane)
  O=C([O-])F.[CH2-]C(F)(F)F.[CH3+]   barrier 76 ± 2 kcal/mol

C=C(CF)C(N)(CC)C(N)=S
  C=C(CF)C(N)(CC)C(=N)S   barrier 40 ± 1 kcal/mol  ([1,3] hydrogen shift)
  CC/C(N)=C(/C)CF.N=C=S   barrier 53 ± 1 kcal/mol
  C/C(CF)=C(\N)C(N)=S.C=C   barrier 58 ± 1 kcal/mol  (loss of ethylene)
  C=C(CF)[C@@]1(CC)N[C@]1([NH3+])[S-]   barrier 64 ± 1 kcal/mol
  CC[C@@]1(N)C(=S)NC[C@H]1CF   barrier 76 ± 2 kcal/mol
  C=C(CF)C(N)CC.N=C=S   barrier 92 ± 1 kcal/mol

CO/C=C/O
  COCC=O   barrier 62 ± 1 kcal/mol  ([1,3] hydrogen shift)
  OC1COC1   barrier 79 ± 1 kcal/mol
  COC=C=O.[H][H]   barrier 94 ± 1 kcal/mol  (loss of hydrogen)